Computed reactions, easiest found (electronic energies, gas phase; reactants and products apart)

N=C=C=NCC1(S)CC1

| product | barrier (kcal/mol) | reaction energy (kcal/mol) |
|---|---|---|
| N=C=C=[NH+]CC1([S-])CC1 | 32.4 ± 2.1 | 28.1 ± 2.1 |
| N=C1C=NCC2(CC2)S1 | 38.8 ± 0.6 | -50.3 ± 0.6 |
| CCC(=S)CN=C=C=N | 59.4 ± 0.6 | -8.9 ± 0.6 |

C=CC(N)(N)O.O/N=C/CSS

| product | barrier (kcal/mol) | reaction energy (kcal/mol) |
|---|---|---|
| C[C@@H]([C@@H](CSS)N=O)C(N)(N)O | 39.1 ± 0.8 | -8.8 ± 0.8 |
| NC(N)(O)CCC(CSS)N=O | 41.0 ± 0.8 | -9.5 ± 0.8 |
| C=CC(N)(N)OC(CSS)NO | 54.8 ± 0.8 | -4.9 ± 0.8 |

CC(N)(O)C1=CNN1

| product | barrier (kcal/mol) | reaction energy (kcal/mol) |
|---|---|---|
| CC(N)(O)C(=N)C=N | 24.6 ± 0.6 | -41.1 ± 0.6 |
| CC(=O)C1=CNN1.N | 39.0 ± 0.6 | 4.1 ± 0.6 |
| C[C@@](N)(O)[C@@H]1C=[NH+][N-]1 | 44.0 ± 0.6 | 14.1 ± 0.6 |
| CC(=N)C1=CNN1.O | 50.5 ± 0.6 | 8.0 ± 0.6 |